Easiest calculated reactions found for C=C=CC(=C)C, by partner (electronic energies, gas phase; relative to separate molecules; closed-shell steps only; from a machine-learned potential)

| partner | products | barrier (kcal/mol) | reaction energy (kcal/mol) |
|---|---|---|---|
| methylborane | C=C(C)/C=C\CBC | -1.0 ± 0.6 | -43.1 ± 0.6 |
| dimethylborane | C=C(C)/C=C\CB(C)C | 2.4 ± 0.6 | -41.8 ± 0.6 |
| ozone | C=C=CC1(C)COOO1 | 3.5 ± 0.5 | -53.3 ± 0.5 |
| formonitrile oxide | C=C=CC1(C)CC=NO1 | 12.5 ± 0.6 | -43.6 ± 0.6 |
| 1-methoxybutadiene | C=C1C=C(C)CC(/C=C/OC)C1 | 20.2 ± 0.5 | -55.5 ± 0.5 |
| 1,3-butadiene | C=CC1CC(=C)C=C(C)C1 | 21.7 ± 0.4 | -56.9 ± 0.4 |
| vinyl alcohol | C=C1C=C(C)CC(O)C1 | 21.9 ± 0.4 | -59.0 ± 0.4 |
| pyrrole | C=C(C)[C@@H]1C(=C)[C@@H]2C=C[C@H]1N2 | 23.8 ± 0.8 | -11.0 ± 0.8 |
| imidazole | C=C1C=C(C)C[C@@H]2N=CN[C@H]12 | 25.8 ± 0.8 | -37.8 ± 0.8 |
| phenol | C=C(C)/C=C1\C[C@@H]2C=C[C@H]1C(O)=C2 | 35.1 ± 0.6 | -8.9 ± 0.6 |
| acetic acid | C=C(C)CC(=C)OC(C)=O | 35.2 ± 0.4 | -23.2 ± 0.4 |
| ammonia | C=C/C=C(/C)CN | 47.0 ± 0.5 | -24.0 ± 0.5 |
| phosphine | C=C=CC(C)CP | 52.0 ± 0.5 | -19.1 ± 0.5 |
| hydrazine | C=C=CC(C)(C)NN | 54.6 ± 0.6 | -17.9 ± 0.6 |